Easiest reactions found, calculated (gas phase, electronic energies; products apart; closed-shell steps only; from a machine-learned potential)

reactant: CC[C@](C)(C[C@@H](C)O)C1CC1
product: C=CC[C@](C)(CC)C[C@@H](C)O
barrier: 3.15 ± 0.09 eV
reaction energy: -0.13 ± 0.02 eV

reactant: CC[C@](C)(C[C@@H](C)O)C1CC1
product: CC=O.CCC(C)(C)C1CC1
barrier: 4.23 ± 0.02 eV
reaction energy: +0.54 ± 0.02 eV